Easiest reactions found, calculated (electronic energies, gas phase; reactants and products apart; from a machine-learned potential)

product, barrier, reaction energy (kJ/mol)

O=C(Cl)Cc1ccc(Cl)cc1.S
Cl.O=C(S)Cc1ccc(Cl)cc1	115 ± 4	-12 ± 4
OC(S)(Cl)Cc1ccc(Cl)cc1	176 ± 4	-19 ± 4
O=C(Cl)CC1=CC=C(Cl)CC1S	242 ± 4	37 ± 4
O=CCc1ccc(Cl)cc1.SCl	324 ± 9	83 ± 4
Cc1ccc(Cl)cc1.O=C(S)Cl	324 ± 4	6 ± 4

---

O.O=C(Cl)CC1CO1.S
Cl.O.O=C(S)CC1CO1	76 ± 3	-10 ± 3

---

O=C(Cl)Cc1ccc(F)cc1.S
Cl.O=C(S)Cc1ccc(F)cc1	114 ± 4	-11 ± 4
OC(S)(Cl)Cc1ccc(F)cc1	176 ± 4	-13 ± 4
O=C(Cl)C[C@]1(S)C=C[C@H](F)C=C1	228 ± 4	67 ± 4
O=C(Cl)CC1=CC=C(F)CC1S	248 ± 9	39 ± 4
O=C(Cl)CC1(S)C=CC(F)=CC1	249 ± 4	60 ± 4
O=C(Cl)CC1=C[C@@H](S)[C@H](F)C=C1	284 ± 9	52 ± 4
O=CCc1ccc(F)cc1.SCl	315 ± 9	84 ± 4